Loss of ethylene, calculated reaction energy (gas phase, no zero-point energy; products apart; closed-shell steps only; ±3 kJ/mol)

reaction energy in kJ/mol
CCN=C=C(N)N(O)C#N | C=C.N#CC(N)N(O)C#N | -23
CCN(O)C#CNO | C=C.ON=C=CNO | +26
CCC(O)(NC)C(C)=S | C=C.CN/C(O)=C(/C)S | +110
CCSC(=C=S)CC | C=C.CCC(=S)C=S | +92
C#CC(O)(CC)C(=C)C | C=C.C=C=C(O)C(=C)C | +89
C/C=C/C(C)(CC)OC | C=C.CC/C=C(\C)OC | +99
CCC(C)C(Cl)=C(C)C | C/C=C(/Cl)C(C)C.C=C | +118
C#C/C(Cl)=N\C(C)CC | C#CC(Cl)/N=C\C.C=C | +151
CC[C@@]1(O)C(=N)ON[C@H]1C | C=C.CC1NOC(N)=C1O | +179
CCN(C#COC)CF | C=C.COC#CNCF | +92